Easiest reactions found, calculated (gas phase, electronic energies; closed-shell steps only)

**C[C@@]1(CF)[C@H](N)N1CF**
- CC(C=N)(CF)NCF: barrier 32.9 ± 0.6 kcal/mol   energy change -14.7 ± 0.6 kcal/mol
- C/C(CF)=[N+](\[CH-]N)CF: barrier 52.4 ± 0.7 kcal/mol   energy change 28.6 ± 0.6 kcal/mol  (ring opening)
- C=C(CF)C(N)NCF: barrier 65.3 ± 0.6 kcal/mol   energy change -8.8 ± 0.6 kcal/mol
- C/C(=C/F)C(N)NCF: barrier 69.4 ± 0.6 kcal/mol   energy change -12.3 ± 0.6 kcal/mol

**N=C1C=CCC1=O**
- N=C1C=C[C@@H]2O[C@H]12: barrier 77.2 ± 2.1 kcal/mol   energy change 30.1 ± 0.5 kcal/mol
- N=C1C=CC=C1O: barrier 80.3 ± 0.5 kcal/mol   energy change 9.2 ± 0.5 kcal/mol  ([1,3] hydrogen shift)
- NC1=CC=CC1=O: barrier 90.6 ± 0.5 kcal/mol   energy change 3.8 ± 0.5 kcal/mol  ([1,5] hydrogen shift)
- C=CCC(=O)C#N: barrier 107.0 ± 0.5 kcal/mol   energy change 12.3 ± 0.5 kcal/mol